Computed reactions and barriers (gas phase, electronic energies; products apart)

reactant: C[SiH2]/C(=C/[SH:1])[CH2:2][O:3]C(C)Cl
product: CC(Cl)[OH:3].C[SiH2]C(C=[S:1])=[CH2:2]
bonds: broken S1–H4, C2–O3; formed O3–H4
barrier: 31.6 ± 0.7 kcal/mol
reaction energy: 12.8 ± 0.7 kcal/mol

reactant: C[SiH2]/C(=[CH:1]/S)[CH2:2][O:3][CH:4](C)Cl
product: C[C:4](Cl)=[O:3].C[SiH2]C([CH2:1]S)=[CH2:2]
bonds: broken C2–O3, C4–H5; formed C1–H5
barrier: 49.1 ± 0.8 kcal/mol
reaction energy: 1.1 ± 0.7 kcal/mol

reactant: C[SiH2]/[C:1](=C/[SH:2])COC(C)Cl
product: C[SiH2][C@H:1](C=[S:2])CO[C@H](C)Cl
bonds: broken S2–H3; formed C1–H3
barrier: 62.7 ± 0.7 kcal/mol
reaction energy: 0.3 ± 0.7 kcal/mol

reactant: C[SiH2]/[C:1](=C/[SH:2])COC(C)Cl
product: C[SiH2][C@@H:1](C=[S:2])CO[C@H](C)Cl
bonds: broken S2–H3; formed C1–H3
barrier: 63.5 ± 0.7 kcal/mol
reaction energy: 0.1 ± 0.7 kcal/mol

reactant: CCC[N:1]1/C(=N/[CH3:3])[S:2]1
product: CCC/[N:1]=C(\N=[CH2:3])[SH:2]
bonds: broken N1–S2, C3–H4; formed S2–H4
barrier: 37.5 ± 2.1 kcal/mol
reaction energy: -16.8 ± 0.6 kcal/mol

reactant: CC[CH2:1][N:2]1/C(=[N:4]/C)[S:3]1
product: CC/[CH:1]=[N:2]/C(=[S:3])[NH:4]C
bonds: broken C1–H5, N2–S3; formed N4–H5
barrier: 42.2 ± 0.6 kcal/mol
reaction energy: -38.1 ± 0.6 kcal/mol

reactant: C[CH2:1][CH2:2][N:3]1S/C1=[N:4]\C
product: C[CH:1]=[CH2:2].C[NH:4]C1=[N:3]S1
bonds: broken C1–H5, C2–N3; formed N4–H5
barrier: 52.8 ± 0.6 kcal/mol
reaction energy: 20.1 ± 0.6 kcal/mol